Calculated relative energies of isomers, kcal/mol (gas phase, no zero-point energy; best shapes found; machine-learned potential, ±0.7 kcal/mol)

C/C(=N\C(C)(S)Cl)O[SiH2]N < C/C(=N\C(C)(S)Cl)ON[SiH3] < C/C(=[NH+]\C(C)([S-])Cl)ON[SiH3]
0.0, 83.9, 102.4

C/C=C(/C=C/C=C/C)SC < C\C=C/C=C/C(=C/C)SC < C=C/C=C\C=C(/CC)SC < C\C=C/C=C\C(=C\C)SC < CSC1=C(C)[C@@H]2C[C@H]1[C@H]2C < C/C=C(\SC)[C@H]1C=C[C@@H]1C
0.0, 0.9, 1.2, 3.7, 12.1, 15.7

C=C(C=N)NCC < CC/N=C(/C)C=N < CCNC1=CNC1
0.0, 2.9, 26.9

CCC1(F)CCC(=O)CS1 < CC1(F)CCC(=O)CSC1 < CCC1(CF)CC(=O)CS1 < CCC1(F)CCC(O)=CS1 < CCC1(F)CC=C(O)CS1 < C/C=C(\F)CCC(=O)CS < CCC(F)(CC=C=O)SC
0.0, 1.1, 4.8, 9.0, 10.5, 19.2, 25.4

O=C1OCNC1F < O=CNC(F)C=O < C=NC(F)C(=O)O < OC1=C(F)NCO1
0.0, 2.1, 5.8, 33.3

CC1C(=O)CNOC1(C)C < C/C=C1\CNOC(C)(C)O1 < C=C(C)ONCC(=O)CC < CC[C@]12CNO[C@](C)(C1)O2 < C=C(C)ONC/C(O)=C\C < CC=C=CNOC(C)(C)O
0.0, 14.3, 17.8, 18.1, 29.3, 36.1